[1,2] shift of a group: 6 computed examples (gas phase, no zero-point energy; ±0.5 kcal/mol)

reaction energy in kcal/mol
BC1(N(C)N)CC1>>C/[N+](N)=C1\[BH2-]CC1  -3
COP(C)N1CCOPO1>>COP(C)N1CCO[PH]1=O  -73
C=C1CN=NC1(O)[SiH3]>>C=C1C[N-][N+]([SiH3])=C1O  4
CC(C)[C@@H]1SS[C@@H]1C>>CC(C)C1C(C)S1=S  11
O=C1CN/C1=C/F>>F/C=C1\[C]OCN1  35
CB1SCSC1=O>>C[B-]1(C#[O+])SCS1  10